Calculated reactions, lowest barriers found (gas phase, electronic energies; products apart, ions in contact; closed-shell steps only; machine-learned potential)

**NNCNCO**

| product | barrier (kcal/mol) | reaction energy (kcal/mol) | kind |
|---|---|---|---|
| C=O.NCNN | 41.5 ± 0.4 | 16.9 ± 0.4 | loss of formaldehyde |
| C=N.C=O.NN | 44.2 ± 0.4 | 38.3 ± 0.4 |  |
| C=NCNN.O | 54.6 ± 0.4 | 11.2 ± 0.4 | loss of water |
| C=NCO.NN | 60.2 ± 0.4 | 20.4 ± 0.4 |  |
| C=NN.NCO | 61.3 ± 0.4 | 9.4 ± 0.4 |  |
| C=[NH+]CO.[NH-]N | 63.9 ± 2.0 | 61.0 ± 2.0 | dissociation |
| N.N=CNCO | 71.9 ± 0.4 | -26.2 ± 0.4 | loss of ammonia |